Calculated reaction energies (gas phase, electronic energies; products apart; closed-shell steps only; ±0.6 kcal/mol)

From C=NC(C)OC(=O)NS

| product | reaction energy (kcal/mol) | kind |
|---|---|---|
| C/C=N/COC(=O)NS | -1 | [3,3] sigmatropic shift |
| C=CN=C.O=C(O)NS | 18 |  |
| C=NC(C)O/C(O)=N\S | 16 | [1,3] hydrogen shift |
| C=NC(C)O.O=C=[NH+][S-] | 57 |  |
| C=NC(C)O.O=C=NS | 26 |  |

From C/C=C(/CO)CCOC

| product | reaction energy (kcal/mol) | kind |
|---|---|---|
| CCC1(CCOC)CO1 | 9 |  |
| C/C=C\CCOC.C=O | 21 | loss of formaldehyde |
| C/C=C(\CCO)C(C)O | -13 |  |

From C[C@@H]1N[C@@]1(C#N)CN

| product | reaction energy (kcal/mol) | kind |
|---|---|---|
| C/C=[NH+]/[C-](C#N)CN | 13 | ring opening |
| C=CNC(=C=N)CN | 22 |  |
| C=N.CC1NC1=C=N | 65 |  |
| C=CC(N)(C#N)CN | -8 |  |
| CC(N)/C(C#N)=C\N | -21 |  |
| C[C@@H]1N2C(=N)[C@]12CN | 35 |  |
| CC1N=C1C#N.CN | 39 | loss of methylamine |

From CCC(C)(Cl)N=C=O

| product | reaction energy (kcal/mol) | kind |
|---|---|---|
| C/C=C(/C)N=C=O.Cl | 15 | loss of hydrogen chloride |
| C=C(CC)N=C=O.Cl | 18 | loss of hydrogen chloride |
| C=C(Cl)CC.N#CO | 45 |  |
| C/C=C(/C)Cl.N#CO | 42 |  |
| C=C(Cl)CC.N=C=O | 20 | loss of isocyanic acid |